Calculated reaction energies (gas phase, no zero-point energy; products apart; closed-shell steps only; from a machine-learned potential, ±0.4 kcal/mol)

reaction, reaction energy (kcal/mol)
C=CCC(N)[SiH3] >> C=CC.N=C[SiH3]  20.9
C=CCC(N)[SiH3] >> NC1CCC[SiH2]1  -21.1
C=CCC(N)[SiH3] >> C=CC.NC=[SiH2]  37.9
C=CCC(N)[SiH3] >> C[C@@H]1C[C@@H](N)[SiH2]1  -5.7
C=CCC(N)[SiH3] >> NC1CC=C[SiH2]1.[H][H]  11.5
C=CCC(N)[SiH3] >> [SiH3]C1CCCN1  -10.6
CC(C=O)(CN)COCON >> C=C(CN)COCON.C=O  32.8
CC(C=O)(CN)COCON >> C=N.CC(C=O)COCON  22.6